Calculated reactions (electronic energies, gas phase; reactants and products apart; closed-shell steps only; from a machine-learned potential)

CO[C:3]1=[CH:4][C:5]#[PH:6]1.SCS[CH:2]=[O:1]>>CO[C@@:3]12[C@H:4]([C@H:2](SCS)[OH:1])[C:5]1=[P:6]2
broken P6–H7; formed O1–H7, C2–C4, C3–C5
ΔE -0.48 ± 0.04 eV   barrier 1.06 ± 0.03 eV


CC1([N:1]=S)NO1.NC(CBr)=[S:2]>>CC1([N:1]([S-])[S:2]C(=[NH2+])CBr)NO1
formed N1–S2
ΔE 0.02 ± 0.09 eV   barrier 0.12 ± 0.09 eV


CC[C:1]1=[C:2](C)CC(N)(C[NH2:3])C1>>CC[C@@H:1]1C[C@]2(N)C[C@@:2]1(C)[NH:3]C2
broken N3–H4; formed C1–H4, C2–N3
ΔE -0.18 ± 0.03 eV   barrier 3.04 ± 0.03 eV


CN(S)P[C:2]#[N:3].C[C@@H]1[C@@H]2[C@H]([NH2:1])N21>>C[C@@H]1[C@@H]2[C@H]([NH:1][C:2](PN(C)S)=[NH:3])N21
broken N1–H4; formed N1–C2, H4–N3
ΔE 0.24 ± 0.04 eV   barrier 2.92 ± 0.04 eV


C#CCO[CH:1]=[NH:2].N=C1CC([OH:3])C1>>C#CCO[CH:1]([NH2:2])[O:3]C1CC(=N)C1
broken O3–H4; formed C1–O3, N2–H4
ΔE -0.58 ± 0.04 eV   barrier 1.72 ± 0.04 eV


FC1(Br)ON2O[CH:3]=[C:4]21.O[C:2]1=C(N=[CH2:1])C1>>O[C@@:2]12CC1=N[CH2:1][C@:4]13N(O[C@@]1(F)Br)O[C@@H:3]23
formed C1–C4, C2–C3
ΔE -3.53 ± 0.04 eV   barrier 0.15 ± 0.04 eV

FC1(Br)ON2O[CH:3]=[C:4]21.O[C:2]1=C(N=[CH2:1])C1>>O[C@:2]12CC1=N[CH2:1][C@@H:3]1ON3O[C@@](F)(Br)[C@@:4]321
formed C1–C3, C2–C4
ΔE -3.49 ± 0.04 eV   barrier 0.29 ± 0.04 eV


O=[C:2](CCC[NH2:1])[Cl:3]>>O=[C:2]1CCC[NH:1]1.[ClH:3]
broken N1–H4, C2–Cl3; formed N1–C2, Cl3–H4
ΔE -0.27 ± 0.02 eV   barrier 0.53 ± 0.02 eV

Cl[C:2](CCC[NH2:1])=[O:3]>>Cl[C:2]1([OH:3])CCC[NH:1]1
broken N1–H4; formed N1–C2, O3–H4
ΔE 0.03 ± 0.02 eV   barrier 1.48 ± 0.02 eV

NCC[CH2:1][C:2](=O)[Cl:3]>>NCC[CH:1]=[C:2]=O.[ClH:3]
broken C1–H4, C2–Cl3; formed Cl3–H4
ΔE 1.29 ± 0.02 eV   barrier 2.06 ± 0.02 eV

N[CH2:1]CC[C:2](=O)[Cl:3]>>N[CH:1](CC[CH:2]=O)[Cl:3]
broken C1–H4, C2–Cl3; formed C1–Cl3, C2–H4
ΔE 0.20 ± 0.02 eV   barrier 2.29 ± 0.02 eV

O=C(Cl)C[CH2:3][CH2:2][NH2:1]>>O=C(Cl)C[CH:3]=[CH2:2].[NH3:1]
broken N1–C2, C3–H4; formed N1–H4
ΔE 0.72 ± 0.02 eV   barrier 3.03 ± 0.02 eV


CC/[C:1](F)=C(\Cl)C(C)=[NH:2]>>CC[C:1]1(F)C(Cl)=C(C)[NH:2]1
formed C1–N2
ΔE 0.47 ± 0.03 eV   barrier 2.01 ± 0.03 eV

CC(/C(Cl)=C(\F)[CH2:1]C)=[NH:2]>>C/C(=C(Cl)/C(F)=[CH:1]/C)[NH2:2]
broken C1–H3; formed N2–H3
ΔE -0.01 ± 0.03 eV   barrier 2.58 ± 0.03 eV

CC/[C:1](F)=[C:2](\Cl)C(=N)[CH3:3]>>CC[C@@H:1](F)[C@@:2]1(Cl)C(=N)[CH2:3]1
broken C3–H4; formed C1–H4, C2–C3
ΔE 1.09 ± 0.03 eV   barrier 3.45 ± 0.09 eV

CC/C(F)=C(\Cl)[C:1]([CH3:2])=[NH:3]>>CC/C(F)=C(Cl)/[CH:1]=[N:3]/[CH3:2]
broken C1–C2, N3–H4; formed C1–H4, C2–N3
ΔE 0.33 ± 0.03 eV   barrier 4.27 ± 0.10 eV

CC/C(F)=C(\Cl)[C:1]([CH3:2])=[NH:3]>>CC/C(F)=C(\Cl)[C:1]#[N:3].[CH4:2]
broken C1–C2, N3–H4; formed C2–H4
ΔE 0.40 ± 0.03 eV   barrier 4.55 ± 0.03 eV


S[N:2](C#[CH:1])[N:3]=[CH2:4]>>S[N:2]=C=[CH2:1].[N:3]#[CH:4]
broken N2–N3, C4–H5; formed C1–H5
ΔE -1.38 ± 0.02 eV   barrier 1.26 ± 0.02 eV

C#CN([SH:1])[N:2]=C>>C#CN([S-:1])[NH+:2]=C
broken S1–H3; formed N2–H3
ΔE 0.82 ± 0.02 eV   barrier 1.55 ± 0.02 eV

C=NN(C#[CH:1])[SH:2]>>C=N[N+](=C=[CH2:1])[S-:2]
broken S2–H3; formed C1–H3
ΔE -0.07 ± 0.02 eV   barrier 1.80 ± 0.02 eV


CCC/C(C)=[C:2](\[BH2:1])[PH2:3]>>CCC/C(C)=[CH:2]/[BH:1][PH2:3]
broken B1–H4, C2–P3; formed B1–P3, C2–H4
ΔE -0.60 ± 0.02 eV   barrier 1.43 ± 0.02 eV

B/[C:1]([PH2:2])=[C:3](/C)CCC>>B[C@H:1]1[PH:2][C@@:3]1(C)CCC
broken P2–H4; formed C1–H4, P2–C3
ΔE -0.36 ± 0.02 eV   barrier 1.43 ± 0.02 eV

B/[C:1](P)=C(/C)[CH2:2][CH2:3][CH3:4]>>B[CH:1](P)C(C)=[CH2:2].[CH2:3]=[CH2:4]
broken C2–C3, C4–H5; formed C1–H5
ΔE 1.11 ± 0.02 eV   barrier 2.58 ± 0.02 eV

B/[C:1](P)=[C:2](/C)C[CH2:3]C>>B[C@@H:1](P)[C@@:2]1(C)C[C@@H:3]1C
broken C3–H4; formed C1–H4, C2–C3
ΔE 0.25 ± 0.02 eV   barrier 3.36 ± 0.09 eV


C/[N:4]=C\[CH2:3][O:2]C=[CH2:1]>>C[N:4](C=[CH2:3])[CH2:1]C=[O:2]
broken O2–C3; formed C1–N4
ΔE -0.51 ± 0.02 eV   barrier 2.04 ± 0.03 eV


CC(C)([C:2]#CC(O)=[CH2:1])[NH2:3]>>CC1(C)[C:2](=C=C(O)[CH3:1])[NH:3]1
broken N3–H4; formed C1–H4, C2–N3
ΔE 0.77 ± 0.03 eV   barrier 2.98 ± 0.03 eV

C=C(O)C#[C:1][C:2](C)(C)[NH2:3]>>C=C(O)C#[CH:1].C[C:2](C)=[NH:3]
broken C1–C2, N3–H4; formed C1–H4
ΔE 0.86 ± 0.03 eV   barrier 3.01 ± 0.03 eV

C=C(O)C#C[C:1](C)([CH3:2])[NH2:3]>>C=C(O)C#C[C:1](C)=[CH2:2].[NH3:3]
broken C1–N3, C2–H4; formed N3–H4
ΔE 0.64 ± 0.03 eV   barrier 3.20 ± 0.03 eV

CC(N)([C:2]#CC(O)=[CH2:1])[CH3:3]>>CC1(N)[C:2](=C=C(O)[CH3:1])[CH2:3]1
broken C3–H4; formed C1–H4, C2–C3
ΔE 0.79 ± 0.03 eV   barrier 3.36 ± 0.03 eV

C=C(O)[C:1]#[C:2]C(C)(C)[NH2:3]>>C=C(O)/[CH:1]=[C:2]1\C(C)(C)[NH:3]1
broken N3–H4; formed C1–H4, C2–N3
ΔE 0.08 ± 0.03 eV   barrier 3.85 ± 0.03 eV